Calculated reactions, lowest barriers found (gas phase, no zero-point energy; reactants and products apart; from a machine-learned potential, ±0.8 kcal/mol)

Reactions of C=[O+][O-].CC(O)OS(C)(=O)=O

| product | barrier (kcal/mol) | reaction energy (kcal/mol) |
|---|---|---|
| CC=O.CS(=O)(=O)OCOO | -7.6 | -34.3 |
| CC(O)OS1(C)(=O)OCOO1 | 10.7 | -4.3 |
| C=S(=O)(OCOO)OC(C)O | 12.7 | -0.8 |
| C=O.CC(O)OS(=O)(=O)CO | 23.6 | -85.5 |
| C=O.COS(=O)(=O)OC(C)O | 40.2 | -87.9 |

---

Reactions of C=[O+][O-].CC(=O)C(C)OS(C)(=O)=O

| product | barrier (kcal/mol) | reaction energy (kcal/mol) |
|---|---|---|
| C[C@@H](OS(C)(=O)=O)[C@@]1(C)OCOO1 | -5.4 | -51.6 |
| C=O.CC(OS(C)(=O)=O)C1(C)OO1 | 9.3 | -23.4 |
| CC(=O)C(C)OS1(C)(=O)OCOO1 | 10.4 | -5.5 |
| C=S(=O)(OCOO)OC(C)C(C)=O | 15.4 | 3.2 |
| COOCOS(=O)OC(C)C(C)=O | 47.5 | -33.6 |

---

Reactions of CCOS(C)(=O)=O.O=CO

| product | barrier (kcal/mol) | reaction energy (kcal/mol) |
|---|---|---|
| C=S(=O)(OCC)OC(O)O | 51.4 | 46.3 |